Easiest reactions found, calculated (gas phase, electronic energies; reactants and products apart; closed-shell steps only; machine-learned potential)

# CC=N.c1ccncc1
  C[C@@H]1N[C@H]2C=C[C@@H]1C=N2   activation energy 31.5 ± 0.7 kcal/mol; reaction energy 7.1 ± 0.7 kcal/mol
  C[C@@H]1N[C@@H]2C=C[C@H]1C=N2   activation energy 32.0 ± 0.6 kcal/mol; reaction energy 7.3 ± 0.6 kcal/mol
  C[C@@H]1N[C@@H]2C=C[C@H]1N=C2   activation energy 35.0 ± 0.7 kcal/mol; reaction energy 9.0 ± 0.7 kcal/mol
  CC1NC2C=CN1C=C2   activation energy 40.7 ± 0.6 kcal/mol; reaction energy 26.0 ± 0.7 kcal/mol
  C=CNC1C=CN=CC1   activation energy 58.7 ± 0.7 kcal/mol; reaction energy 18.1 ± 0.7 kcal/mol
  CC(=N)C1C=CCN=C1   activation energy 59.9 ± 0.7 kcal/mol; reaction energy 7.3 ± 0.6 kcal/mol
  C=CNC1C=CC=NC1   activation energy 60.2 ± 0.6 kcal/mol; reaction energy 17.8 ± 0.7 kcal/mol
  C=CNC1C=NC=CC1   activation energy 60.8 ± 0.6 kcal/mol; reaction energy 17.6 ± 0.7 kcal/mol
  C=CNC1CC=CC=N1   activation energy 61.0 ± 0.6 kcal/mol; reaction energy 13.8 ± 0.6 kcal/mol
  N=CCC1C=CCN=C1   activation energy 73.9 ± 0.7 kcal/mol; reaction energy 11.6 ± 0.7 kcal/mol
# N=CCC=O.NO
  N=CCC(O)NO   activation energy 30.3 ± 0.5 kcal/mol; reaction energy -16.1 ± 0.5 kcal/mol
  N=CCC(O)ON   activation energy 34.2 ± 0.5 kcal/mol; reaction energy -16.7 ± 0.5 kcal/mol
  NOC(N)CC=O   activation energy 40.2 ± 0.6 kcal/mol; reaction energy -19.7 ± 0.5 kcal/mol
  NC(CC=O)NO   activation energy 43.1 ± 0.5 kcal/mol; reaction energy -20.9 ± 0.5 kcal/mol
# CC(=N)OC(F)(F)F.CN(C)C
  CN(C)CC(C)(N)OC(F)(F)F   activation energy 89.6 ± 0.8 kcal/mol; reaction energy -16.1 ± 0.8 kcal/mol
# CC(=O)CC(=N)Cc1ccc(C(F)(F)F)cc1
  CC(=O)CC#N.Cc1ccc(C(F)(F)F)cc1   activation energy 97.5 ± 1.2 kcal/mol; reaction energy 8.9 ± 1.2 kcal/mol
# C=CC(C)=N.NO
  C=CC(C)(N)ON   activation energy 34.3 ± 0.5 kcal/mol; reaction energy -14.4 ± 0.5 kcal/mol
  CC(=N)CCON   activation energy 52.2 ± 0.5 kcal/mol; reaction energy -14.4 ± 0.5 kcal/mol
# CC(=N)C(=O)O.c1c[nH]cn1
  CC(=N)C(=O)n1ccnc1.O   activation energy 56.1 ± 0.8 kcal/mol; reaction energy 6.3 ± 0.8 kcal/mol